Lowest calculated barriers found (gas phase, electronic energies; reactants and products apart; closed-shell steps only)

Reactions of CCC(C)/C(=C/O)C(N)=O

| product | barrier (kcal/mol) | reaction energy (kcal/mol) | kind |
|---|---|---|---|
| CC[C@H](C)[C@H](C=O)C(N)=O | 69 ± 1 | +3 ± 1 | [1,3] hydrogen shift |
| C/C=C(\CO)C(N)=O.C=C | 83 ± 2 | +36 ± 1 | loss of ethylene |
| C[C@H]1CC[C@H](O)[C@H]1C(N)=O | 109 ± 1 | -6 ± 1 |  |


Reactions of CBC1(CC#CC)CN1

| product | barrier (kcal/mol) | reaction energy (kcal/mol) | kind |
|---|---|---|---|
| C=C=CC.CBC1=NC1 | 56 ± 1 | +34 ± 1 |  |
| CB1C(C)=CCC12CN2 | 56 ± 1 | -41 ± 1 |  |
| C=C=C(C)CC(=N)BC | 64 ± 1 | -13 ± 1 |  |


Reactions of CC(=C=S)C1CC1

| product | barrier (kcal/mol) | reaction energy (kcal/mol) | kind |
|---|---|---|---|
| CC1=CCCC1=S | 48 ± 1 | -37 ± 1 | [1,3] shift of a group |
| C=C/C=C(/C)C=S | 48 ± 2 | -15 ± 1 |  |
| CC1=C(C2CC2)S1 | 52 ± 1 | +22 ± 1 |  |
| C=CCC(C)=C=S | 63 ± 2 | -5 ± 1 |  |
| C=C(C)C(C)=C=S | 72 ± 2 | -12 ± 1 |  |
| C1=CC1.CC#CS | 75 ± 1 | +65 ± 1 |  |


Reactions of OP1CNCC(=S)O1

| product | barrier (kcal/mol) | reaction energy (kcal/mol) | kind |
|---|---|---|---|
| O=PCNCC(=O)S | 37 ± 1 | +24 ± 1 |  |
| OP1CN2CC2(S)O1 | 50 ± 1 | +20 ± 1 |  |
| OP1CNC=C(S)O1 | 56 ± 1 | +2 ± 1 | [1,3] hydrogen shift |
| O.S=C1CNC=PO1 | 73 ± 1 | +31 ± 1 | loss of water |
| O/P=C/NCC(O)=S | 74 ± 1 | +26 ± 1 |  |


Reactions of COC#CC(C)(C)N

| product | barrier (kcal/mol) | reaction energy (kcal/mol) | kind |
|---|---|---|---|
| CC(=C=O)C(C)(C)N | 56 ± 2 | -41 ± 1 | [1,3] shift of a group |
| C#COC.CC(C)=N | 70 ± 1 | +18 ± 1 |  |
| C=C(C)C#COC.N | 73 ± 1 | +14 ± 1 | loss of ammonia |
| CO/C=C1/NC1(C)C | 78 ± 1 | -2 ± 1 |  |
| CO/C=C1\CC1(C)N | 88 ± 1 | -4 ± 1 |  |


Reactions of C#CSCC(C)CC=O

| product | barrier (kcal/mol) | reaction energy (kcal/mol) | kind |
|---|---|---|---|
| C=C(C)CC=O.C=C=S | 41 ± 1 | +8 ± 1 |  |
| C[C@H]1CS[C]C[C@H]1C=O | 58 ± 2 | +9 ± 1 |  |
| C=C1CC(CC=O)CS1 | 81 ± 2 | -35 ± 1 |  |


Reactions of FC1ONC1=S.O=CC(O)C=O

| product | barrier (kcal/mol) | reaction energy (kcal/mol) | kind |
|---|---|---|---|
| NOC(F)C(=S)OC(C=O)C=O | 30 ± 1 | -22 ± 1 |  |
| O=CC(C=O)OS[C@H]1NO[C@H]1F | 63 ± 1 | +5 ± 1 | addition |


Reactions of N=C(C=O)CCl.ONCCS

| product | barrier (kcal/mol) | reaction energy (kcal/mol) | kind |
|---|---|---|---|
| [NH2+]=C(CCl)C([O-])N(O)CCS | 28 ± 1 | +21 ± 1 | addition |